Computed reactions, easiest found (gas phase, electronic energies; products apart; closed-shell steps only; from a machine-learned potential, ±3 kJ/mol)

reaction, barrier, reaction energy (kJ/mol)
NC(=O)CSSCC(=O)O >> N=C(O)CSSCC(=O)O  208  +55
NC(=O)CSSCC(=O)O >> NC1=CSSCC(O)(O)O1  222  +121
NC(=O)CSSCC(=O)O >> NC(=O)CS.O=C(O)C=S  269  +136
NC(=O)CSSCC(=O)O >> CSSCC(=O)O.N=C=O  381  +72
N#Cc1ccc(CSSCCCO)cc1 >> C=O.CCSSCc1ccc(C#N)cc1  393  +78
CSSCc1ccccc1 >> CS.S=Cc1ccccc1  287  +108
CSSCc1ccccc1 >> C=S.SCc1ccccc1  306  +146
CSSCc1ccccc1 >> C1=CC2C=C(C1)CSSC2  355  +151
CSSCc1ccccc1 >> CSSCC1=C[C@@H]2[C@@H]3[C@H]1[C@H]23  441  +313
CSSCc1ccccc1 >> CSSCC1=C=CC=CC1  461  +320
CSSCc1ccccc1 >> C1=CCC2(C=C1)CSSC2  461  +89